Calculated barriers (gas phase, electronic energies; closed-shell steps only)

reactant: C#C[C:1](CCN)([Cl:2])[B:3](NO)[CH3:4]
product: C#C[C:1](CCN)([B:3](NO)[Cl:2])[CH3:4]
bonds: broken C1–Cl2, B3–C4; formed C1–C4, Cl2–B3
barrier: 39.1 ± 0.8 kcal/mol

reactant: C(=[O:1])[O:2][PH:3][CH2:4][F:5]
product: C([O:1][CH2:4][PH:3][F:5])=[O:2]
bonds: broken O2–P3, C4–F5; formed O1–C4, P3–F5
barrier: 31.3 ± 0.4 kcal/mol

reactant: F[CH2:4][PH:3][O:2]C=[O:1]
product: C([OH:1])=[O:2].F[CH:4]=[PH:3]
bonds: broken O2–P3, C4–H5; formed O1–H5
barrier: 51.4 ± 0.4 kcal/mol

reactant: O=[CH:1][O:2][PH:3]CF
product: FC[P:3]=[O:2].O=[CH2:1]
bonds: broken C1–O2, P3–H4; formed C1–H4
barrier: 55.6 ± 0.4 kcal/mol

reactant: O=CO[PH:1][CH2:2][F:3]
product: O=CO[P:1]=[CH2:2].[FH:3]
bonds: broken P1–H4, C2–F3; formed F3–H4
barrier: 55.9 ± 0.4 kcal/mol

reactant: O=[CH:1][O:2]PCF
product: FCP[OH:2].[O+]#[C-:1]
bonds: broken C1–O2, C1–H3; formed O2–H3
barrier: 64.9 ± 0.4 kcal/mol

reactant: O(P[CH2:3][F:4])[CH:2]=[O:1]
product: O1P[CH2:3][O:1][CH:2]1[F:4]
bonds: broken C3–F4; formed O1–C3, C2–F4
barrier: 75.5 ± 0.4 kcal/mol

reactant: CC[C@@](C)(COC)[C@H:1]([CH3:2])[O:3]C
product: CCC(C)(COC)[CH:1]=[CH2:2].C[OH:3]
bonds: broken C1–O3, C2–H4; formed O3–H4
barrier: 67.8 ± 0.4 kcal/mol

reactant: CC[C@](C)([C@H](C)OC)[CH2:1][O:2][CH3:3]
product: CCC(C)(C(C)OC)[CH3:1].[O:2]=[CH2:3]
bonds: broken C1–O2, C3–H4; formed C1–H4
barrier: 89.4 ± 0.5 kcal/mol

reactant: C[C:1]#C[O:2][C:3](C)(C)[CH2:4]CN
product: C[C:3](C)=[CH:4]CN.C[CH:1]=C=[O:2]
bonds: broken O2–C3, C4–H5; formed C1–H5
barrier: 33.0 ± 0.7 kcal/mol

reactant: C[C:1]#C[O:2][C:3](C)(C)[CH2:4][CH2:5][NH2:6]
product: C[C:3](C)=[CH2:4].C[CH:1]=C=[O:2].[CH2:5]=[NH:6]
bonds: broken O2–C3, C4–C5, N6–H7; formed C1–H7
barrier: 55.6 ± 0.7 kcal/mol

reactant: C[C:1]#C[O:2][C:3](C)(C)CCN
product: C[C:1](=C=[O:2])[C:3](C)(C)CCN
bonds: broken O2–C3; formed C1–C3
barrier: 61.5 ± 2.1 kcal/mol

reactant: CC#COC(C)(C)[CH2:1][CH2:2][NH2:3]
product: CC#COC(C)(C)[CH:1]=[CH2:2].[NH3:3]
bonds: broken C1–H4, C2–N3; formed N3–H4
barrier: 66.4 ± 0.7 kcal/mol

reactant: CC(C)(C[CH2:3][NH2:4])O[C:2]#[C:1]C
product: CC1(C)C[CH2:3]/[C:2](=[C:1](/C)[NH2:4])O1
bonds: broken C3–N4; formed C1–N4, C2–C3
barrier: 88.6 ± 0.8 kcal/mol

reactant: CC[C@@H](C)[C@H]1C[CH2:1][C@@H:2]1[OH:3]
product: CC[C@@H](C)[C@@H](C[CH3:1])[CH:2]=[O:3]
bonds: broken C1–C2, O3–H4; formed C1–H4
barrier: 76.5 ± 0.4 kcal/mol

reactant: CC[C@@H](C)[C@H:1]1CC[C@@H:2]1[OH:3]
product: CCC(C)[CH2:1]CC[CH:2]=[O:3]
bonds: broken C1–C2, O3–H4; formed C1–H4
barrier: 77.9 ± 0.4 kcal/mol

reactant: N[C:1]1=N[C@H:2]([Br:3])C[C@@H]1Cl
product: N[C@@:1]1([Br:3])N=[CH:2]C[C@@H]1Cl
bonds: broken C2–Br3; formed C1–Br3
barrier: 29.2 ± 0.6 kcal/mol

reactant: Cl[C@H]1C[C@@H](Br)[N:2]=C1[NH2:1]
product: Cl[C@H]1C[C@@H](Br)[NH:2]C1=[NH:1]
bonds: broken N1–H3; formed N2–H3
barrier: 54.9 ± 0.6 kcal/mol

reactant: NC1=N[C@H](Br)[CH2:1][C@@H:2]1[Cl:3]
product: NC1=NC(Br)[CH:1]=[CH:2]1.[ClH:3]
bonds: broken C1–H4, C2–Cl3; formed Cl3–H4
barrier: 58.8 ± 0.6 kcal/mol

reactant: NC1=N[C@H:1]([Br:2])[CH2:3][C@@H:4]1Cl
product: NC(/N=[CH:1]\[CH2:3][Br:2])=[CH:4]\Cl
bonds: broken C1–Br2, C3–C4; formed Br2–C3
barrier: 59.8 ± 0.6 kcal/mol

reactant: Br[C@H:2]1N=C([NH2:1])[C@@H:4]([Cl:5])[CH2:3]1
product: Br/[CH:2]=N/C(=[NH:1])[CH:4]=[CH2:3].[ClH:5]
bonds: broken N1–H6, C2–C3, C4–Cl5; formed Cl5–H6
barrier: 62.8 ± 0.6 kcal/mol

reactant: NC1=[N:1][C@H](Br)C[C@@H:2]1Cl
product: NC1=[C:2](Cl)CC(Br)[NH:1]1
bonds: broken C2–H3; formed N1–H3
barrier: 86.3 ± 0.6 kcal/mol